Computed reactions, easiest found (electronic energies, gas phase; products apart; machine-learned potential)

reaction, reaction energy, barrier (kcal/mol)
C[C@H]1CNN(O)[C@@H]1C>>C[C@H]1CN=N[C@@H]1C.O  -24.7 ± 0.6  30.1 ± 0.6
C[C@H]1CNN(O)[C@@H]1C>>C[C@@H](CN)[C@@H](C)N=O  2.6 ± 0.6  57.4 ± 0.6
C[C@H]1CNN(O)[C@@H]1C>>CCC(C)CNN=O  -4.4 ± 0.6  89.4 ± 2.1